Calculated reactions (electronic energies, gas phase; relative to separate molecules; machine-learned potential, ±0.8 kcal/mol)

Start: C1=CCC=C1.C=CC[Si](C)(C)Cl
- C[Si](C)(Cl)CCCC1C=CC=C1: Ea = 33.8 kcal/mol  (addition)
- C[Si](C)(Cl)/C=C/CC1C=CCC1: Ea = 34.1 kcal/mol  (addition)
- C=CC[Si](C)(Cl)CC1CC=CC1: Ea = 88.3 kcal/mol  (addition)
Start: C=C(CC)CS.CC(N)/C=C/O
- CC[C@H](CS)C[C@@H](C=O)[C@@H](C)N: Ea = 34.6 kcal/mol  (addition)
- CC[C@](C)(CS)[C@@H](C=O)[C@@H](C)N: Ea = 35.4 kcal/mol  (addition)
- C=C(CC)CS[C@H](O)C[C@@H](C)N: Ea = 40.7 kcal/mol  (addition)
- C/C=C(/CS)C[C@H](O)C[C@H](C)N: Ea = 41.8 kcal/mol  (addition)